[R]C1=CCC1 with hydroxide (hydrogen transfer between molecules): computed barriers against R (gas phase, electronic energies; relative to the pair in contact; products in contact; lowest routes found)

R = chloro: ClC1=CCC1.[OH-] → ClC1=[C-]CC1.O

R,barrier / kcal/mol,reaction energy / kcal/mol
cyclopropyl,8.9 ± 0.3,7.7 ± 0.3
methylsulfonyl,4.5 ± 0.6,1.1 ± 0.6
methoxycarbonyl,2.0 ± 0.4,-2.5 ± 0.4
H,6.5 ± 0.2,5.2 ± 0.2
vinyl,4.8 ± 0.3,2.1 ± 0.3
trifluoromethyl,1.7 ± 0.6,-2.7 ± 0.6
chloro,2.0 ± 0.4,-2.4 ± 0.4